Calculated reactions and barriers (gas phase, no zero-point energy; products apart; from a machine-learned potential, ±0.7 kcal/mol)

reactant: CCOC[C@:1]1(C)[C@H:2]2[CH2:3][N:4]12
product: CCOC/[C:1](C)=[CH:2]\[N:4]=[CH2:3]
bonds: broken C1-N4, C2-C3
reaction energy: -26.9 kcal/mol
barrier: 33.7 kcal/mol

reactant: CCOC[C@:1]1(C)[C@H:2]2[CH2:3][N:4]12
product: CCOC/[C:1](C)=[N:4]/[CH:2]=[CH2:3]
bonds: broken C1-C2, C3-N4
reaction energy: -28.6 kcal/mol
barrier: 36.1 kcal/mol

reactant: CCOC[C@:1]1([CH3:2])[C@H]2C[N:3]21
product: CCOC[C:1](C1C[NH:3]1)=[CH2:2]
bonds: broken C1-N3, C2-H4; formed N3-H4
reaction energy: -13.0 kcal/mol
barrier: 75.2 kcal/mol


reactant: CC#CC(=[C:1]=N)[O:2][CH:3](N)[OH:4]
product: CC#CC([CH:1]=N)=[O:2].N[CH:3]=[O:4]
bonds: broken O2-C3, O4-H5; formed C1-H5
reaction energy: -22.6 kcal/mol
barrier: 29.2 kcal/mol

reactant: CC#CC(=[C:1]=N)[O:2][CH:3](O)[NH2:4]
product: CC#CC([CH:1]=N)=[O:2].O[CH:3]=[NH:4]
bonds: broken O2-C3, N4-H5; formed C1-H5
reaction energy: -11.8 kcal/mol
barrier: 35.9 kcal/mol

reactant: CC#C[C:1](OC(N)O)=[C:2]=[NH:3]
product: CC#C[C@@:1]1(O[C@@H](N)O)[CH:2]=[N:3]1
bonds: broken N3-H4; formed C1-N3, C2-H4
reaction energy: 9.9 kcal/mol
barrier: 62.1 kcal/mol

reactant: C[C:1]#CC(OC(N)[OH:3])=[C:2]=N
product: C[CH:1]=C=C1OC(N)[O:3][C:2]1=N
bonds: broken O3-H4; formed C1-H4, C2-O3
reaction energy: -32.1 kcal/mol
barrier: 67.9 kcal/mol


reactant: C/[CH:1]=C(\N=C\O)[N:2](C)[O:3][CH2:4]O
product: C[CH2:1]C(/N=C/O)=[N:2]\C.O[CH:4]=[O:3]
bonds: broken N2-O3, C4-H5; formed C1-H5
reaction energy: -47.4 kcal/mol
barrier: 25.2 kcal/mol

reactant: CN(OCO)C(/N=[CH:3]/O)=[CH:2]/[CH3:1]
product: CN(OCO)C1=N[CH:3](O)[CH2:1][CH2:2]1
bonds: broken C1-H4; formed C1-C3, C2-H4
reaction energy: -15.6 kcal/mol
barrier: 98.9 kcal/mol